Easiest reactions found, calculated (gas phase, no zero-point energy; reactants and products apart; ±3 kJ/mol)

# C[Si](C)(C)CN=C=O.S

| product | barrier (kJ/mol) | reaction energy (kJ/mol) | kind |
|---|---|---|---|
| C[Si](C)(C)CNC(=O)S | 134 | -73 | addition |
| C[Si](C)(C)C/N=C(/O)S | 152 | -11 | addition |
| CN=C=O.C[Si](C)(C)S | 225 | -77 |  |
| C.C[Si](C)(S)CN=C=O | 225 | -77 |  |

* * *

# BO.O=C=NCc1ccccc1

| product | barrier (kJ/mol) | reaction energy (kJ/mol) | kind |
|---|---|---|---|
| O=CN(BO)Cc1ccccc1 | 42 | -202 | addition |
| O=C=NCC1=CC(BO)C=CC1 | 193 | 0 | addition |

* * *

# BO.O=C=NCC1CC1

| product | barrier (kJ/mol) | reaction energy (kJ/mol) | kind |
|---|---|---|---|
| O=CN(BO)CC1CC1 | 43 | -204 | addition |
| OBO/C=N/CC1CC1 | 91 | -174 | addition |
| OBO/C=N\CC1CC1 | 111 | -153 | addition |
| BOC(=O)NCC1CC1 | 150 | -71 | addition |
| O=C(BO)NCC1CC1 | 245 | -110 | addition |

* * *

# BO.O=C=NCCCl

| product | barrier (kJ/mol) | reaction energy (kJ/mol) | kind |
|---|---|---|---|
| ClCC/N=C1/O[BH2-][OH+]1 | 78 | 58 | [2+2] cycloaddition |
| OBO/C=N/CCCl | 81 | -177 | addition |
| BOC(=O)NCCCl | 154 | -76 | addition |

* * *

# BO.CCN=C=O

| product | barrier (kJ/mol) | reaction energy (kJ/mol) | kind |
|---|---|---|---|
| CCN(BO)C=O | 44 | -204 | addition |
| CC/N=C/OBO | 92 | -175 | addition |
| BOC(=O)NCC | 171 | -72 | addition |
| BO/C(O)=N\CC | 185 | 13 | addition |

* * *

# BO.COCN=C=O

| product | barrier (kJ/mol) | reaction energy (kJ/mol) | kind |
|---|---|---|---|
| COCN(BO)C=O | 56 | -203 | addition |
| COC/N=C1\O[BH2-][OH+]1 | 116 | 74 | [2+2] cycloaddition |
| C=[N+]([BH2-]O)C(=O)OC | 189 | -43 |  |
| BO/C(O)=N\COC | 201 | 13 | addition |

* * *

# N#CCN=C=O.NO

| product | barrier (kJ/mol) | reaction energy (kJ/mol) | kind |
|---|---|---|---|
| N=C1CN1C(=O)NO | 165 | 53 |  |
| N=C(CN=C=O)NO | 201 | -68 | addition |
| N=C(CN=C=O)ON | 215 | -66 | addition |
| N#CCNO.N=C=O | 275 | -30 |  |

* * *

# NO.O=C=NCc1cccs1

| product | barrier (kJ/mol) | reaction energy (kJ/mol) | kind |
|---|---|---|---|
| NOC(=O)NCc1cccs1 | 135 | -103 | addition |
| ON/C(O)=N\Cc1cccs1 | 160 | -14 | addition |
| NOC1CC=C(CN=C=O)S1 | 232 | -8 | addition |
| O=C=NCC1(NO)CC=CS1 | 258 | -20 | addition |